Reactions found by calculation (gas phase, no zero-point energy; reactants and products apart; closed-shell steps only; machine-learned potential)

reactant: C/C(=C/N)C([P:3](C)[O:2][CH2:1]C)=[O:4]
product: CC(=C/N)/C(=[P:3]/C)[OH:4].C[CH:1]=[O:2]
bonds: broken C1-H5, O2-P3; formed O4-H5
barrier: 67.8 ± 0.8 kcal/mol
reaction energy: 33.1 ± 0.8 kcal/mol

reactant: [CH2:1]([F:2])[SH:3].[OH2:4]
product: [CH2:1]=[S:3].[FH:2].[OH2:4]
bonds: broken C1-F2, S3-H5, O4-H6; formed F2-H6, H5-O4
barrier: 27.5 ± 0.3 kcal/mol
reaction energy: 14.2 ± 0.3 kcal/mol

reactant: F[CH2:1][SH:2].[OH2:3]
product: F[CH2:1][OH:3].[SH2:2]
bonds: broken C1-S2, O3-H4; formed C1-O3, S2-H4
barrier: 73.7 ± 0.3 kcal/mol
reaction energy: 4.1 ± 0.3 kcal/mol

reactant: O=S(CF)([CH3:1])=[O:2].[CH:3]#[N:4]
product: O=S(CF)(=[CH2:1])[O:2][CH:3]=[NH:4]
bonds: broken C1-H5; formed O2-C3, H5-N4
barrier: 56.2 ± 0.6 kcal/mol
reaction energy: 40.7 ± 0.6 kcal/mol

reactant: CS(=O)([CH2:1]F)=[O:2].[CH:3]#[N:4]
product: CS(=O)(=[CH:1]F)[O:2][CH:3]=[NH:4]
bonds: broken C1-H5; formed O2-C3, H5-N4
barrier: 60.3 ± 0.6 kcal/mol
reaction energy: 48.9 ± 0.6 kcal/mol

reactant: CC(=O)O[C:1](CCF)=[O:2].c1n[cH:4][nH][cH:3]1
product: CC(=O)O[C@@:1]1(CCF)[O:2][C@H:4]2N=C[C@@H:3]1N2
bonds: formed C1-C3, O2-C4
barrier: 36.0 ± 1.0 kcal/mol
reaction energy: 18.2 ± 1.0 kcal/mol

reactant: CC(=O)O[C:1](CCF)=[O:2].c1n[cH:3]c[nH:4]1
product: CC(=O)O[C@@:1](CCF)([OH:2])[C@@H:3]1C=[N:4]C=N1
bonds: broken N4-H5; formed C1-C3, O2-H5
barrier: 46.4 ± 1.0 kcal/mol
reaction energy: 4.2 ± 1.0 kcal/mol

reactant: CC(=O)O[C:1](CCF)=[O:2].c1n[cH:3]c[nH:4]1
product: CC(=O)O[C@:1](CCF)([OH:2])[C@@H:3]1C=[N:4]C=N1
bonds: broken N4-H5; formed C1-C3, O2-H5
barrier: 47.2 ± 1.0 kcal/mol
reaction energy: 5.8 ± 1.0 kcal/mol

reactant: CC(=O)O[C:1](CCF)=[O:2].c1c[nH:3]cn1
product: CC(=O)O[C:1](CCF)([OH:2])[n:3]1ccnc1
bonds: broken N3-H4; formed C1-N3, O2-H4
barrier: 49.4 ± 1.0 kcal/mol
reaction energy: -9.4 ± 1.0 kcal/mol

reactant: FC[c:1]1cc[cH:2]o1.[ClH:3]
product: FC[C:1]1([Cl:3])C=C[CH2:2]O1
bonds: broken Cl3-H4; formed C1-Cl3, C2-H4
barrier: 27.5 ± 0.6 kcal/mol
reaction energy: -1.7 ± 0.6 kcal/mol

reactant: FC[c:1]1cc[cH:2]o1.[ClH:3]
product: FC[C@H:1]1C=C[C@H:2]([Cl:3])O1
bonds: broken Cl3-H4; formed C1-H4, C2-Cl3
barrier: 33.1 ± 0.6 kcal/mol
reaction energy: -0.8 ± 0.6 kcal/mol

reactant: FCc1c[cH:1][cH:2]o1.[ClH:3]
product: FCC1=C[CH:1]([Cl:3])[CH2:2]O1
bonds: broken Cl3-H4; formed C1-Cl3, C2-H4
barrier: 33.5 ± 0.6 kcal/mol
reaction energy: -0.8 ± 0.6 kcal/mol

reactant: FC[c:1]1occ[cH:2]1.[ClH:3]
product: FC[C@H:1]1OC=C[C@@H:2]1[Cl:3]
bonds: broken Cl3-H4; formed C1-H4, C2-Cl3
barrier: 34.2 ± 0.6 kcal/mol
reaction energy: -0.7 ± 0.6 kcal/mol

reactant: FC[c:2]1occ[cH:1]1.[ClH:3]
product: FC[C:2]1([Cl:3])OC=C[CH2:1]1
bonds: broken Cl3-H4; formed C1-H4, C2-Cl3
barrier: 36.6 ± 0.6 kcal/mol
reaction energy: -3.2 ± 0.6 kcal/mol

reactant: FCc1c[cH:1][cH:2]o1.[ClH:3]
product: FCC1=C[CH2:1][CH:2]([Cl:3])O1
bonds: broken Cl3-H4; formed C1-H4, C2-Cl3
barrier: 38.9 ± 0.6 kcal/mol
reaction energy: -2.2 ± 0.6 kcal/mol

reactant: CC(=O)O[CH2:1][C:2](=O)OC(C)=O.[BrH:3]
product: CC(=O)O[C:2](=O)[Br:3].CC(=O)O[CH3:1]
bonds: broken C1-C2, Br3-H4; formed C1-H4, C2-Br3
barrier: 69.2 ± 0.9 kcal/mol
reaction energy: 8.1 ± 0.9 kcal/mol

reactant: C[NH:3]C.F[CH2:1][F:2]
product: C[N:3](C)[CH2:1]F.[FH:2]
bonds: broken C1-F2, N3-H4; formed C1-N3, F2-H4
barrier: 57.8 ± 0.5 kcal/mol
reaction energy: -10.2 ± 0.4 kcal/mol

reactant: C[NH:4][CH3:3].F[CH2:1][F:2]
product: C[N:4]=[CH2:3].F[CH3:1].[FH:2]
bonds: broken C1-F2, C3-H5, N4-H6; formed C1-H5, F2-H6
barrier: 79.3 ± 0.4 kcal/mol
reaction energy: 13.1 ± 0.4 kcal/mol

reactant: F[CH2:1][F:2].N([CH3:3])[CH3:4]
product: F[CH3:1].[FH:2].[NH+](=[CH2:3])[CH2-:4]
bonds: broken C1-F2, C3-H5, C4-H6; formed C1-H5, F2-H6
barrier: 84.1 ± 0.5 kcal/mol
reaction energy: 44.6 ± 0.5 kcal/mol

reactant: C[NH:2]C.F[CH2:1]F
product: C[N:2](C)[CH:1](F)F.[H:3][H:4]
bonds: broken C1-H3, N2-H4; formed C1-N2, H3-H4
barrier: 106.1 ± 0.5 kcal/mol
reaction energy: 4.1 ± 0.4 kcal/mol

reactant: C[S:1](CF)=[O:2].[CH2:3]=[PH:4]
product: C[S+:1](CF)[CH2:3][PH:4][O-:2]
bonds: broken S1-O2; formed S1-C3, O2-P4
barrier: 17.4 ± 0.5 kcal/mol
reaction energy: -17.1 ± 0.5 kcal/mol

reactant: FCS([CH3:1])=[O:2].[CH2:3]=[PH:4]
product: FC[S+]([CH2-:1])[O:2][PH:4][CH3:3]
bonds: broken C1-H5; formed O2-P4, H5-C3
barrier: 36.0 ± 0.5 kcal/mol
reaction energy: -9.8 ± 0.5 kcal/mol

reactant: CS([CH2:1]F)=[O:2].[CH2:3]=[PH:4]
product: C[S+]([CH-:1]F)[O:2][PH:4][CH3:3]
bonds: broken C1-H5; formed O2-P4, H5-C3
barrier: 36.8 ± 0.5 kcal/mol
reaction energy: -9.0 ± 0.5 kcal/mol

reactant: CS([CH2:1]F)=[O:2].[CH2:3]=[PH:4]
product: C[S+]([CH-:1]F)[O:2][CH2:3][PH2:4]
bonds: broken C1-H5; formed O2-C3, H5-P4
barrier: 49.8 ± 0.5 kcal/mol
reaction energy: 14.6 ± 0.5 kcal/mol